Loss of formic acid: 5 computed examples (gas phase, no zero-point energy; products apart; closed-shell steps only)

reaction energy, barrier in eV
NSC(=O)C(S)C(O)O | NS/C(O)=C/S.O=CO | +0.73 ± 0.03 | 1.63 ± 0.03
CC#CC(O)O | C#CC.O=CO | -0.04 ± 0.01 | 2.87 ± 0.01
CC=C=C=C(OC)OCO | C/C=C/C#COC.O=CO | -0.23 ± 0.02 | 2.04 ± 0.02
O=CON1C[C@@H]2OC[C@@H]21 | C1=COCC=N1.O=CO | -2.31 ± 0.03 | 1.76 ± 0.09
O=CON1C[C@@H]2OC[C@@H]21 | C1=N[C@H]2CO[C@@H]12.O=CO | -0.83 ± 0.03 | 1.67 ± 0.03